Loss of water, calculated barrier (gas phase, no zero-point energy; closed-shell steps only; ±2 kJ/mol)

barrier in kJ/mol
N#CC(O)PC=N → N#C/C=P/C=N.O: 232
C=NC(O)(F)C(=O)CCO → C=CC(=O)C(O)(F)N=C.O: 228
CSC(C)C(C)(O)O → CSC(C)C(C)=O.O: 185
C[C@H]1CC[C@@]2(O)[C@@H]1[C@@H]2C → C[C@@H]1C2=C1[C@@H](C)CC2.O: 375
C=C(C)C(O)CON → C=C(C)/C=C/ON.O: 304
CC(F)N(O)CCCO → CC(F)/N=C/CCO.O: 259